Isomers, calculated energies in kcal/mol (gas phase, no zero-point energy; best shapes found; ±0.7 kcal/mol)

isomer,energy
CC[C@@](C)(CP)[C@H](C)C#N,0
CC[C@@]1(C)CP[C@]2(C)N[C@H]12,9
C[C@@]1(CP)CC[C@]2(C)N[C@H]12,13
CC[C@@](C)(CP)[C@H]1N=C1C,35
C[C]/N=C\C(C)(CC)CP,49

isomer,energy
CCC(=N)N(C=O)C(C)=S,0
C=C([S-])/[N+](C=O)=C(\N)CC,15
C=C([S-])/[N+](=C\O)C(=N)CC,32

isomer,energy
N#C[C@@]1(CCO)[BH2-][C@H]1C=[NH2+],0
B/C(=C\N)C(=C=N)CCO,22
N=C[C@@H]1[BH2-][C@@]1(C#[NH+])CCO,26

isomer,energy
CP(F)C#N,0
C=PC(=N)F,40
CP1=NC=1F,49
C/P=N/[C]F,65